Computed activation energies (gas phase, no zero-point energy; relative to separate molecules; ±1 kcal/mol)

{
 "reactant": "c1ccc(C2CC2)nc1.c1ccoc1",
 "reactions_kcal_mol": [
  {
   "product": "C1=C[C@@H]2[C@@H]3C=C[C@@](C4CC4)(N=C3)[C@@H]2O1",
   "barrier": 38.8,
   "type": "[4+2] cycloaddition"
  },
  {
   "product": "C1=C[C@@H]2[C@H]3C=C[C@](C4CC4)(N=C3)[C@@H]2O1",
   "barrier": 39.2,
   "type": "[4+2] cycloaddition"
  },
  {
   "product": "C1=CC(c2ccoc2)C(C2CC2)=NC1",
   "barrier": 61.0,
   "type": "addition"
  }
 ]
}